Calculated reactions (electronic energies, gas phase; products in contact)

C=C(F)/C=C1\S[C@H:1]2[C@H](C)[N:2]12 → C=C(F)/C=C1\[S+]=[CH:1]C(C)[N-:2]1 (ring opening): broken C1–N2; energy change +6.0 ± 2.1 kcal/mol, barrier 18.3 ± 0.7 kcal/mol

C=C(F)/C=C1\S[C@H]2[C@H:1]([CH3:2])[N:3]12 → C=C(F)/C=C1\SC([CH:1]=[CH2:2])[NH:3]1 (rearrangement): broken C1–N3, C2–H4; formed N3–H4; energy change -12.8 ± 0.7 kcal/mol, barrier 60.7 ± 0.7 kcal/mol

* * *

CP(O)[N:1](Cl)[O:2]N → CP(O)#[N+:1]Cl.N[O-:2] (dissociation): broken N1–O2; energy change +8.7 ± 2.1 kcal/mol, barrier 19.8 ± 2.1 kcal/mol

* * *

ClC(=C=[NH:2])/N=N\C#[CH:1] → Cl/C(C#[N:2])=N/N=C=[CH2:1] ([1,7] hydrogen shift): broken N2–H3; formed C1–H3; energy change -46.5 ± 0.6 kcal/mol, barrier 11.0 ± 0.6 kcal/mol

N=C=[C:2](/N=N\C#[CH:1])[Cl:3] → N=C=[C:2]=NN=C=[CH:1][Cl:3] ([1,5] shift of a group): broken C2–Cl3; formed C1–Cl3; energy change -0.3 ± 0.6 kcal/mol, barrier 48.2 ± 0.6 kcal/mol